Computed reactant, transition state and product (gas phase, electronic energies; ±0.5 kcal/mol)

CCOC(S)CC → CCC=S.CCO (loss of ethanol)

19
reactant, positions in Å
C -1.799 0.763 1.904
C -1.240 1.547 0.734
O 0.063 1.110 0.368
C 0.101 -0.052 -0.413
S -0.499 0.230 -2.121
C 1.524 -0.575 -0.363
C 1.704 -1.936 -1.013
H -1.954 -0.285 1.654
H -1.120 0.818 2.752
H -2.761 1.179 2.203
H -1.901 1.495 -0.134
H -1.125 2.595 1.003
H -0.589 -0.811 -0.029
H 0.498 1.058 -2.457
H 2.177 0.169 -0.824
H 1.797 -0.623 0.693
H 1.051 -2.676 -0.550
H 2.730 -2.281 -0.897
H 1.471 -1.903 -2.076

19
transition state, 37.4 kcal/mol above the reactant
C -1.211 1.008 1.923
C -1.215 1.613 0.543
O 0.010 1.274 -0.157
C 0.023 -0.150 -0.760
S -0.153 0.332 -2.472
C 1.309 -0.808 -0.333
C 1.410 -2.208 -0.922
H -1.178 -0.080 1.880
H -0.356 1.360 2.495
H -2.123 1.296 2.447
H -2.052 1.270 -0.067
H -1.227 2.699 0.585
H -0.852 -0.651 -0.344
H -0.045 1.582 -1.259
H 2.137 -0.189 -0.679
H 1.346 -0.847 0.759
H 0.580 -2.834 -0.592
H 2.336 -2.688 -0.612
H 1.387 -2.160 -2.009

19
product, 13.2 kcal/mol relative to the reactant
C -1.418 1.419 2.245
C -1.109 1.934 0.861
O 0.268 1.679 0.603
C -0.092 -0.722 -1.444
S -0.485 0.266 -2.663
C 1.287 -1.070 -0.999
C 1.515 -2.581 -1.019
H -1.225 0.349 2.304
H -0.796 1.922 2.982
H -2.464 1.597 2.492
H -1.732 1.432 0.116
H -1.314 3.005 0.803
H -0.890 -1.202 -0.875
H 0.451 1.921 -0.306
H 2.012 -0.553 -1.626
H 1.393 -0.693 0.022
H 0.784 -3.095 -0.396
H 2.506 -2.818 -0.639
H 1.434 -2.973 -2.032

Changing bonds at start, saddle and product (Å; atoms numbered as listed): O3–C4 1.40, 1.55, 3.18; S5–H14 1.34, 1.75, 3.03; O3–H14 2.86, 1.15, 0.96